Computed reactions, easiest found (gas phase, electronic energies; relative to separate molecules; products apart, ions in contact; from a machine-learned potential, ±0.3 kcal/mol)

product, barrier, reaction energy (kcal/mol)

Reactions of Cl.NCN
NC[NH3+].[Cl-]	-0.3	-10.1  (hydrogen transfer between molecules)
N.NCCl	23.1	-5.3
NC=[NH2+].[Cl-].[H][H]	37.9	11.3  (loss of hydrogen)